Computed reactant, transition state and product (gas phase, no zero-point energy; ±0.03 eV)

C[C@@H]1[C@]2(C)CC[C@@]1(N)S2 → C[C@H]1C(N)=CC[C@]1(C)S

Start (Å)
C -1.0 1.5 -0.6
C 0.3 0.7 -0.5
C 0.2 -0.8 -0.7
C -0.0 -1.4 -2.0
C -0.6 -1.3 0.5
C -0.1 -0.3 1.6
C 0.9 0.5 0.9
N 1.5 1.5 1.6
S 1.9 -0.9 0.1
H -1.4 1.6 -1.6
H -1.8 1.1 0.1
H -0.9 2.5 -0.2
H 1.0 1.1 -1.2
H -1.1 -1.2 -2.3
H 0.7 -1.0 -2.8
H 0.1 -2.5 -2.0
H -0.5 -2.3 0.7
H -1.7 -1.1 0.3
H 0.3 -0.9 2.5
H -0.9 0.3 2.0
H 2.2 2.0 1.1
H 1.9 1.3 2.5

Saddle point (Å), 1.43 eV above the start
C -0.7 1.4 -1.0
C 0.5 0.6 -0.4
C 0.4 -0.9 -0.5
C -0.1 -1.4 -1.9
C -0.6 -1.3 0.6
C 0.0 -0.5 1.7
C 0.4 0.8 1.1
N 0.8 1.9 1.7
S 2.0 -1.7 -0.1
H -0.7 1.3 -2.1
H -1.7 1.1 -0.6
H -0.6 2.5 -0.8
H 1.4 1.0 -0.8
H -1.1 -1.0 -2.1
H 0.6 -1.0 -2.7
H -0.1 -2.5 -1.9
H -0.6 -2.3 0.8
H -1.6 -1.0 0.4
H 1.1 -0.9 1.6
H -0.3 -0.4 2.8
H 1.2 2.6 1.2
H 0.8 2.0 2.7

Product (Å), -0.08 eV from the start
C -0.7 1.4 -1.0
C 0.4 0.6 -0.3
C 0.3 -0.9 -0.5
C -0.2 -1.4 -1.8
C -0.6 -1.3 0.7
C -0.3 -0.3 1.7
C 0.3 0.8 1.2
N 0.6 2.0 1.8
S 1.9 -1.7 -0.3
H -0.5 1.4 -2.1
H -1.6 1.1 -0.8
H -0.6 2.5 -0.8
H 1.4 1.0 -0.7
H -1.2 -1.0 -2.0
H 0.4 -1.0 -2.6
H -0.3 -2.5 -1.8
H -0.4 -2.3 1.0
H -1.7 -1.3 0.4
H 2.1 -1.2 1.0
H -0.6 -0.3 2.8
H 1.5 2.4 1.4
H 0.6 2.0 2.8

Bond lengths, start to saddle to product (Å; atoms in order): C6–H19 1.09, 1.18, 2.76; C7–S9 1.91, 3.15, 3.32; S9–H19 2.91, 2.09, 1.34


O=COC/C(Cl)=C1/CCC1O → C=C(Cl)[C@H]1CC[C@H]1O.O=C=O (loss of carbon dioxide)

Start (Å)
O -3.0 -2.3 1.9
C -2.4 -1.4 1.5
O -2.9 -0.6 0.5
C -1.9 0.5 0.1
C -0.9 -0.0 -0.8
Cl -1.6 -0.6 -2.4
C 0.4 -0.1 -0.6
C 1.6 -0.4 -1.5
C 2.4 0.5 -0.6
C 1.3 0.4 0.5
O 0.8 1.5 1.2
H -1.4 -1.1 1.8
H -2.6 1.2 -0.3
H -1.4 0.9 1.0
H 1.5 -0.1 -2.6
H 1.9 -1.4 -1.5
H 2.4 1.6 -1.0
H 3.4 0.2 -0.3
H 1.5 -0.4 1.2
H 1.4 1.7 1.9

Saddle point (Å), 2.05 eV above the start
O -1.5 -2.6 1.6
C -1.7 -1.5 1.0
O -2.6 -0.7 0.8
C -1.9 1.0 -0.1
C -1.0 0.5 -1.0
Cl -1.4 -0.0 -2.6
C 0.1 -0.1 -0.4
C 1.3 -0.7 -1.1
C 2.2 0.3 -0.3
C 1.0 0.5 0.7
O 0.7 1.7 1.2
H -0.7 -1.2 0.3
H -2.9 1.2 -0.5
H -1.6 1.4 0.8
H 1.3 -0.6 -2.2
H 1.5 -1.7 -0.8
H 2.3 1.2 -0.9
H 3.1 -0.0 0.1
H 1.1 -0.3 1.5
H 1.0 1.8 2.1

Product (Å), -1.15 eV from the start
O -2.1 -1.5 1.7
C -2.5 -0.4 1.9
O -3.0 0.6 2.2
C -1.4 1.2 -0.8
C -0.9 -0.0 -1.1
Cl -1.4 -0.8 -2.6
C 0.2 -0.8 -0.5
C 1.6 -0.6 -1.2
C 1.9 0.5 -0.2
C 0.9 -0.1 0.8
O 0.1 0.7 1.6
H -0.1 -1.8 -0.3
H -2.2 1.6 -1.5
H -1.1 1.7 0.0
H 1.5 -0.3 -2.2
H 2.2 -1.5 -1.1
H 1.6 1.5 -0.5
H 3.0 0.5 0.2
H 1.3 -1.0 1.3
H 0.7 0.9 2.4

Changing bonds at start, saddle and product (Å; atoms numbered as listed): C2–H12 1.10, 1.21, 3.53; O3–C4 1.44, 2.04, 3.46; C7–H12 3.17, 1.55, 1.09


C=C[O-].CP(C)CN=C=S → C=CO/C([S-])=N\CP(C)C (addition)

Start (Å)
C 0.5 0.2 0.6
N 1.3 1.1 -0.2
C 1.9 1.6 -1.0
S 2.8 2.4 -2.2
P 0.5 -1.5 -0.0
C 2.2 -1.7 -0.6
C -0.3 -1.2 -1.6
H -0.5 0.5 0.6
H 0.9 0.3 1.6
H 2.6 -0.9 -1.3
H 2.3 -2.7 -1.1
H 2.9 -1.7 0.3
H -0.4 -2.1 -2.2
H 0.2 -0.5 -2.2
H -1.3 -0.8 -1.4
C -2.6 1.7 2.1
C -2.8 0.6 1.4
O -2.4 0.2 0.3
H -3.0 1.9 3.1
H -1.9 2.5 1.7
H -3.5 -0.1 1.9

Saddle point (Å), 0.30 eV above the start
C 0.4 -0.2 1.0
N 1.0 0.8 0.1
C 0.5 1.5 -0.7
S 0.5 2.5 -1.9
P 0.4 -1.9 0.4
C 2.2 -2.1 0.0
C -0.2 -1.7 -1.3
H -0.6 0.1 1.2
H 1.0 -0.2 2.0
H 2.6 -1.2 -0.6
H 2.4 -3.0 -0.6
H 2.8 -2.2 0.9
H -0.2 -2.7 -1.8
H 0.5 -1.0 -1.9
H -1.2 -1.2 -1.3
C -1.9 2.5 1.2
C -2.3 1.7 0.3
O -1.6 1.0 -0.6
H -2.6 3.0 1.8
H -0.8 2.7 1.4
H -3.4 1.6 0.1

Product (Å), -0.21 eV from the start
C 0.2 -0.3 1.0
N 0.9 0.6 0.2
C 0.1 1.3 -0.6
S 0.6 2.5 -1.8
P 0.3 -2.1 0.4
C 2.1 -2.2 -0.0
C -0.3 -1.8 -1.3
H -0.8 -0.1 1.3
H 0.8 -0.4 2.0
H 2.4 -1.3 -0.6
H 2.3 -3.1 -0.6
H 2.7 -2.2 0.9
H -0.2 -2.8 -1.9
H 0.2 -1.0 -1.8
H -1.4 -1.6 -1.3
C -1.5 2.9 1.1
C -2.0 1.9 0.3
O -1.3 1.1 -0.6
H -2.2 3.4 1.7
H -0.4 3.1 1.1
H -3.1 1.7 0.2

Bond lengths, start to saddle to product (Å; atoms in order): C3–O18 4.73, 2.12, 1.45